Calculated reaction path (gas phase, no zero-point energy; machine-learned potential, ±3 kJ/mol)

CC1=C(C)OC(/C=C(\N)Cl)C1 → C/C(O)=C(\C)C/C=C\C(=N)Cl

Reactant (Å):
C 2.263 1.318 -0.898
C 1.086 0.783 -0.157
C -0.165 1.248 -0.139
C -0.807 2.410 -0.802
O -1.039 0.483 0.610
C -0.228 -0.450 1.377
C -0.923 -1.765 1.524
C -1.435 -2.419 0.475
N -1.393 -2.004 -0.845
Cl -2.174 -3.972 0.683
C 1.130 -0.487 0.652
H 3.073 1.577 -0.216
H 2.009 2.206 -1.473
H 2.654 0.568 -1.591
H -1.642 2.080 -1.420
H -0.096 2.941 -1.429
H -1.205 3.098 -0.057
H -0.099 0.001 2.363
H -0.996 -2.215 2.500
H -1.394 -0.996 -0.922
H -2.089 -2.440 -1.427
H 1.217 -1.366 0.006
H 1.952 -0.516 1.368

Transition state (Å), 138 kJ/mol above it:
C 2.172 1.236 -0.961
C 0.954 0.706 -0.277
C -0.296 1.195 -0.331
C -0.772 2.414 -1.051
O -1.270 0.525 0.334
C -0.037 -0.662 1.545
C -0.777 -1.812 1.782
C -1.335 -2.455 0.671
N -1.460 -1.813 -0.457
Cl -2.009 -4.042 0.831
C 1.072 -0.553 0.536
H 2.946 1.505 -0.238
H 1.956 2.116 -1.563
H 2.605 0.482 -1.624
H -1.541 2.139 -1.776
H 0.032 2.929 -1.570
H -1.231 3.100 -0.339
H 0.052 0.035 2.371
H -1.159 -2.051 2.762
H -1.417 -0.630 -0.253
H -1.894 -2.294 -1.228
H 1.101 -1.446 -0.095
H 2.005 -0.542 1.111

Product (Å), at +11 kJ/mol:
C 1.911 1.610 -0.088
C 0.737 0.731 -0.409
C -0.424 1.178 -0.919
C -0.742 2.582 -1.317
O -1.503 0.390 -1.178
C 0.609 -1.038 1.326
C -0.363 -1.821 1.818
C -1.331 -2.573 1.020
N -1.730 -2.260 -0.137
Cl -1.942 -4.003 1.847
C 0.946 -0.738 -0.102
H 2.243 1.451 0.941
H 1.694 2.668 -0.193
H 2.762 1.374 -0.732
H -1.074 2.586 -2.355
H 0.102 3.256 -1.220
H -1.569 2.957 -0.713
H 1.240 -0.549 2.061
H -0.448 -1.951 2.887
H -1.415 -0.510 -0.818
H -2.398 -2.922 -0.518
H 0.385 -1.375 -0.780
H 2.007 -0.962 -0.248

Bond lengths, start to saddle to product (Å; atoms in order): O5–C6 1.46, 2.10, 3.57; N9–H20 1.01, 1.20, 1.90; O5–H20 2.16, 1.30, 0.97